Lowest calculated barriers found (gas phase, no zero-point energy; reactants and products apart; closed-shell steps only; ±0.6 kcal/mol)

reaction, reaction energy, barrier (kcal/mol)
C=C(F)PC.CN=C1N(C)NN1C>>C=NC1(CC(F)PC)N(C)NN1C,-8.8,44.8
C=C(F)PC.CN=C1N(C)NN1C>>CN=C1N(C)N(CC(F)PC)N1C,-21.5,78.0
CNC1CN(SC)CO1>>CN[C]CN(CO)SC,36.1,55.8
CNC1CN(SC)CO1>>C/N=C\CN(CO)SC,10.0,61.7
CNC1CN(SC)CO1>>CN.CSN1C=COC1,21.7,66.6
CNC1CN(SC)CO1>>C/N=C/OCN(C)SC,5.5,85.8
CNC1CN(SC)CO1>>C/N=C\OCN(C)SC,7.0,99.7